Calculated reactions (gas phase, no zero-point energy; relative to separate molecules; closed-shell steps only)

{
 "reactant": "C=C(O)NCl.CN1NC=C1Cl",
 "reactions_ev": [
  {
   "product": "CN1NCC1(Cl)CC(=O)NCl",
   "barrier": 0.76,
   "error": 0.03,
   "type": "addition"
  },
  {
   "product": "CN1N[C@@H](CC(=O)NCl)[C@@H]1Cl",
   "barrier": 1.01,
   "error": 0.03,
   "type": "addition"
  },
  {
   "product": "CN1NCC1(Cl)C/C(O)=N/Cl",
   "barrier": 1.14,
   "error": 0.04,
   "type": "addition"
  },
  {
   "product": "CN1[NH+]=CC1(Cl)CC(=N)O.[Cl-]",
   "barrier": 1.47,
   "error": 0.09
  }
 ]
}

{
 "reactant": "CCC(CC)(N=O)OC#CO",
 "reactions_ev": [
  {
   "product": "CCC(CC)=NOC(O)=C=O",
   "barrier": 0.9,
   "error": 0.03,
   "type": "[3,3] sigmatropic shift"
  }
 ]
}

{
 "reactant": "COPC(CO)CCl",
 "reactions_ev": [
  {
   "product": "C=C(CCl)POC.O",
   "barrier": 2.72,
   "error": 0.02,
   "type": "loss of water"
  },
  {
   "product": "C=C(CO)POC.Cl",
   "barrier": 2.75,
   "error": 0.02,
   "type": "loss of hydrogen chloride"
  },
  {
   "product": "COCC(CCl)PO",
   "barrier": 3.45,
   "error": 0.02
  },
  {
   "product": "CO.CO/P=C/CCl",
   "barrier": 3.5,
   "error": 0.02,
   "type": "loss of methanol"
  },
  {
   "product": "CCl.CO/P=C/CO",
   "barrier": 3.73,
   "error": 0.09,
   "type": "loss of chloromethane"
  },
  {
   "product": "C=O.COPCCCl",
   "barrier": 4.09,
   "error": 0.03,
   "type": "loss of formaldehyde"
  }
 ]
}